Calculated reaction path (gas phase, electronic energies; ±0.6 kcal/mol)

CC[C@@]1(/C=N/C)C[Si@@H]1O → CCC1=CN(C)[SiH](O)C1 ([1,3] shift of a group)

22
reactant, positions in Å
C -1.1 1.3 -2.0
C -0.6 -0.1 -1.8
C 0.2 -0.3 -0.5
C -0.6 -0.2 0.7
N -0.1 -0.2 1.9
C -1.0 -0.1 3.0
C 1.3 -1.5 -0.5
Si 2.0 0.1 -0.3
O 2.5 0.7 1.1
H -1.7 1.4 -2.9
H -1.8 1.5 -1.1
H -0.3 2.0 -2.0
H 0.1 -0.3 -2.7
H -1.4 -0.9 -1.9
H -1.7 -0.2 0.6
H -0.8 -1.0 3.7
H -0.8 0.8 3.6
H -2.0 -0.2 2.7
H 1.2 -2.2 0.4
H 1.3 -2.0 -1.5
H 2.8 0.8 -1.4
H 1.8 0.4 1.8

22
transition state, 16 kcal/mol above the reactant
C -1.4 1.2 -2.2
C -0.7 -0.2 -2.0
C -0.1 -0.3 -0.7
C -0.8 -0.2 0.6
N -0.0 0.1 1.5
C -0.4 0.1 2.9
C 1.0 -1.5 -0.4
Si 1.7 0.1 0.2
O 2.7 0.5 1.4
H -1.8 1.3 -3.2
H -2.2 1.3 -1.4
H -0.7 2.0 -2.0
H 0.1 -0.3 -2.8
H -1.4 -1.0 -2.2
H -1.9 -0.3 0.7
H 0.0 -0.8 3.4
H -0.1 1.0 3.5
H -1.5 0.0 3.0
H 0.6 -2.3 0.2
H 1.4 -1.9 -1.3
H 2.4 0.7 -0.9
H 2.4 0.3 2.3

22
product, -43 kcal/mol relative to the reactant
C -2.5 -0.8 -1.6
C -1.0 -1.1 -1.7
C -0.1 -0.4 -0.7
C -0.5 0.4 0.2
N 0.5 1.0 1.1
C 0.1 1.9 2.1
C 1.4 -0.7 -0.7
Si 2.0 0.2 0.8
O 2.5 -0.7 2.0
H -3.0 -1.3 -2.3
H -2.8 -1.1 -0.6
H -2.6 0.3 -1.7
H -0.6 -0.8 -2.7
H -0.8 -2.2 -1.7
H -1.5 0.8 0.4
H -0.6 1.4 2.9
H 0.9 2.3 2.7
H -0.5 2.7 1.7
H 1.6 -1.7 -0.7
H 1.9 -0.2 -1.6
H 3.1 1.2 0.7
H 1.9 -1.4 2.3

Bond lengths, start to saddle to product (Å; atoms in order): C3–Si8 1.86, 1.96, 2.67; N5–Si8 3.06, 2.14, 1.72